Loss of carbon monoxide, calculated (gas phase, electronic energies; products apart; closed-shell steps only)

(barrier, reaction energy; kcal/mol)
O=C1OC[SiH2]1 | C1O[SiH2]1.[C-]#[O+] | 31.4 ± 0.4 | 5.0 ± 0.4
COC(=O)[Si](C)(C)C | CO[Si](C)(C)C.[C-]#[O+] | 35.2 ± 0.6 | -12.1 ± 0.6
CC(O)OC(=O)[SiH3] | CC(O)O[SiH3].[C-]#[O+] | 35.4 ± 0.5 | -12.0 ± 0.5
C[C@@H]1C[C@]1(C)C(=O)C(=O)F | C[C@@H]1C[C@]1(C)C(=O)F.[C-]#[O+] | 42.9 ± 0.7 | -4.5 ± 0.7
O=C1NSCC(F)(F)C1=O | O=C1NSCC1(F)F.[C-]#[O+] | 58.6 ± 0.7 | -1.2 ± 0.7
C/N=C/CC(=O)C=O | C/N=C/C[C]O.[C-]#[O+] | 64.5 ± 0.6 | 55.8 ± 0.6
CCS/N=C(\C)C=O | C[C]NSCC.[C-]#[O+] | 66.9 ± 0.6 | 47.0 ± 0.6
C=C(Cl)[C@@](C)(C=O)[C@H]1C[C@@H]1C | C=C(Cl)[C@H](C)[C@H]1C[C@@H]1C.[C-]#[O+] | 75.5 ± 0.8 | -1.7 ± 0.8
C=CCNC(=O)C(N)C(C)=O | C=CCNC(N)C(C)=O.[C-]#[O+] | 95.8 ± 2.1 | 26.3 ± 0.8